Easiest reactions found, calculated (gas phase, no zero-point energy; products apart; closed-shell steps only; machine-learned potential)

From C[C@@H]1C(=O)C[C@]1(C)C#N

| product | barrier (eV) | reaction energy (eV) |
|---|---|---|
| C=CC(=O)CC(C)=C=N | 2.40 ± 0.03 | +1.12 ± 0.03 |
| C[C@@H]1C(O)=C[C@]1(C)C#N | 3.49 ± 0.03 | +0.55 ± 0.03 |

---

From CC(=C=C=C=S)N1CC1

| product | barrier (eV) | reaction energy (eV) |
|---|---|---|
| C=C/N=C(/C)C=C=C=S | 1.53 ± 0.09 | -1.05 ± 0.03 |
| C=C(C#CC=S)N1CC1 | 2.61 ± 0.03 | -0.11 ± 0.03 |
| CC1=NCCC(=S)C#C1 | 2.75 ± 0.03 | -0.81 ± 0.03 |
| SC#CC1=C(N2CC2)C1 | 3.67 ± 0.03 | +1.30 ± 0.03 |

---

From ONSCN=C=C(O)CCl

| product | barrier (eV) | reaction energy (eV) |
|---|---|---|
| N#CC(O)(CCl)CSNO | 1.79 ± 0.09 | -1.43 ± 0.03 |
| O=C(/C=N/CSNO)CCl | 2.22 ± 0.03 | -0.91 ± 0.03 |
| O/C(CCl)=C1\NCSNO1 | 2.30 ± 0.03 | -0.80 ± 0.03 |
| N=O.OC(=C=NCS)CCl | 2.79 ± 0.03 | +1.20 ± 0.03 |
| CCl.O=C=C=NCSNO | 4.67 ± 0.03 | +1.31 ± 0.03 |

---

From CC1(F)C(Cl)=C1N=C=C=O

| product | barrier (eV) | reaction energy (eV) |
|---|---|---|
| C/C(F)=C(/Cl)C#[N+]C#C[O-] | 0.58 ± 0.03 | -1.21 ± 0.03 |